Calculated reactions (electronic energies, gas phase; relative to separate molecules; closed-shell steps only)

**CCC1NCCN1C**
  C[CH-]C1NCC[NH+]1C   barrier 69 ± 1 kcal/mol
  CC/C=N/CCNC   barrier 74 ± 2 kcal/mol
  CCC1N[CH-]C[NH+]1C   barrier 83 ± 1 kcal/mol
  CC/C=N\C/C=N/C.[H][H]   barrier 88 ± 1 kcal/mol
  C=CN(C)C(N)CC   barrier 91 ± 2 kcal/mol
  CC1CNCCN1C   barrier 108 ± 1 kcal/mol
  C=NC(CC)N(C)C   barrier 109 ± 1 kcal/mol

* * *

**C=C(Cl)[C@@H]1CS[C@@H](C)C1**
  C#C[C@@H]1CS[C@@H](C)C1.Cl   barrier 71 ± 1 kcal/mol
  C=C=C1CSC(C)C1.Cl   barrier 72 ± 1 kcal/mol
  C=CCC(CS)C(=C)Cl   barrier 72 ± 1 kcal/mol
  C=C(Cl)C(/C=C\C)CS   barrier 79 ± 2 kcal/mol

* * *

**CSC1C=C1.N/C=C(/S)CO**
  CS[C@@H]1C[C@H]1[C@@H](N)C(=S)CO   barrier 10 ± 1 kcal/mol
  CS[C@@H]1C[C@H]1[C@](S)(C=N)CO   barrier 15 ± 1 kcal/mol

* * *

**FC1=NC2=C(N1)S2**
  FC1=NC([S-])=C=[NH+]1   barrier 2 ± 1 kcal/mol

* * *

**C=CC(=N)C#N.N=C(N)CCS**
  C=CC(=N)C(=N)NC(=N)CCS   barrier 16 ± 1 kcal/mol

* * *

**C=C(C)CC(C)(N)CCF**
  C=CC(C)(N)CC(=C)C.F   barrier 64 ± 1 kcal/mol
  C=C(C)C/C(C)=C\CF.N   barrier 66 ± 1 kcal/mol
  C=C(C)/C=C(\C)CCF.N   barrier 75 ± 1 kcal/mol
  C.C=C(C)CC(=N)CCF   barrier 83 ± 2 kcal/mol
  C=C(C)C.CC(=N)CCF   barrier 95 ± 1 kcal/mol
  C.C=C(C)/C=C(/N)CCF   barrier 98 ± 1 kcal/mol
  C=C(C)CC(C)=N.CCF   barrier 101 ± 1 kcal/mol

* * *

**C=NCCN=N.NNC(N)S**
  N=NCCNCNC(S)NN   barrier 50 ± 1 kcal/mol
  CN(CCN=N)SC(N)NN   barrier 82 ± 1 kcal/mol

* * *

**C[C@@H]1O[C@H](F)C(C)(C)O1**
  CCOC(C)(C)C(=O)F   barrier 70 ± 1 kcal/mol
  CC(=O)OC(F)C(C)C   barrier 90 ± 2 kcal/mol
  CC(=O)OC(C)(C)CF   barrier 91 ± 1 kcal/mol